Loss of hydrogen sulfide, calculated barrier and reaction energy (gas phase, electronic energies; products apart; closed-shell steps only)

(barrier, reaction energy; kJ/mol)
O=C(S)NO → O=C=NO.S: 204 ± 2, +109 ± 1
CPCC(C)(S)/C(O)=N/CCl → C=C(CPC)/C(O)=N/CCl.S: 259 ± 4, +75 ± 3
CC[C@H]1C(F)=CSC[C@@H]1S → CCC1=CCSC=C1F.S: 297 ± 3, +73 ± 3
BCC(=C)C(O)=C=C(C)S → BCC(=C)C(=O)C#CC.S: 186 ± 3, +52 ± 3
O=C1CCOCC1S → O=C1C=COCC1.S: 297 ± 3, +50 ± 2
SCN/N=C1/CO1 → C=N/N=C1/CO1.S: 194 ± 2, +65 ± 2
C[C@H]1NCO[C@@]1(S)C#CCl → CC1=C(C#CCl)OCN1.S: 231 ± 9, +70 ± 3
N=C(S)/C=C1/CCN1 → N#C/C=C1/CCN1.S: 230 ± 2, +35 ± 2
CN/C(C#N)=C\C(O)S → C/N=C(C#N)/C=C/O.S: 110 ± 3, +57 ± 3
CCC(C)(S)C(C)=S → C=C(CC)C(C)=S.S: 275 ± 2, +74 ± 2
C=C=C1ON[C@H](S)[C@H]1[SiH3] → C=C=C1ONC=C1[SiH3].S: 214 ± 3, +55 ± 3
CC[C@H](N)[C@](C)(S)CS → CC/C(N)=C(\C)CS.S: 266 ± 3, +57 ± 3